Calculated relative energies of isomers, kcal/mol (gas phase, electronic energies; best shapes found; from a machine-learned potential, ±0.6 kcal/mol)

C=C(N)C(N)=O < N/C=C(\N)C=O < NC1CNC1=O < NCC(N)=C=O < NC1=C(O)NC1
0.0, 12.3, 15.1, 34.8, 45.2

CC/C(F)=C1/CS1 < CCC(F)=C=CS < CCC1=C(CF)S1
0.0, 8.2, 20.1

CNC(=N)C(=O)C#N < C/N=C(/N)C(=O)C#N < C=N/C(N)=C(\O)C#N < C=NC(=N)C(O)C#N < C/N=C1/NC1(O)C#N
0.0, 7.4, 9.0, 14.0, 39.4

C=C/C=C(/C=C)OSC < C/C=C\C#CCS(C)=O < C=CC=C=CCS(C)=O < C/C=C\C1=CC1S(C)=O < C=CC=[C-]/C=C/[S+](C)O < C=CC=C=CC[S+]([CH2-])O
0.0, 10.4, 12.8, 29.0, 37.5, 41.5